Isomers by computed energy, eV (gas phase, electronic energies; best shapes found)

C=CC=C=C=O  0.00
O=C=C1C=CC1  0.00
O=C1[C@@H]2C=C[C@H]12  0.92 ± 0.01
O=CC1=CC=C1  1.20 ± 0.01

C=C(NN)C(=C)C(C)O  0.00
C=C1[C@H](C)O[C@@]1(C)NN  0.28 ± 0.03
CC(O)C1=C(NN)CC1  0.30 ± 0.03
C=C([C-](C)[NH+]=N)C(C)O  0.31 ± 0.03

C=C1CC(N)C1=O  0.00
C=C=C=C(N)CO  1.06 ± 0.02
C=C=C1OCC1N  1.45 ± 0.02
CC#COCC=N  1.57 ± 0.02

O=C1C=CCC(O)O1  0.00
O=C1O[C@H]2CC[C@@H]1O2  0.01 ± 0.01
O=C(O)C1CC=CO1  0.23 ± 0.01
O=C1O[C@@H]2CO[C@H]1C2  0.38 ± 0.01
O=CCCC1OC1=O  1.38 ± 0.01
OC1=C2CCC(O1)O2  2.85 ± 0.01

C=C1CNCC1(C)C(C)C  0.00
C=C(C)C(C)(C=N)C(C)C  0.21 ± 0.03
C=C1C[C@H](N)[C@@]1(C)C(C)C  0.50 ± 0.03

C/C=N\C(=O)O  0.00
OC1N=CCO1  0.79 ± 0.02
O=C/N=C\CO  1.03 ± 0.02
C=C=NC(O)O  1.49 ± 0.02
C/C=N\OC=O  1.73 ± 0.02
C=CN(O)C=O  2.08 ± 0.02
C=CN1OC1O  3.08 ± 0.02

CC/C(N)=N/CC=O  0.00
CCC(=N)/N=C/OC  0.32 ± 0.02
CCC(=N)/N=C\CO  0.48 ± 0.02
CC/C(N)=N/C1CO1  0.77 ± 0.02

NC1COCSC1  0.00
NCC1CSCO1  0.04 ± 0.02
CC(N)COC=S  0.14 ± 0.02
C=C(N)COCS  0.59 ± 0.02
COCSCC=N  0.73 ± 0.02
[NH3+]C1[CH-]SCOC1  3.08 ± 0.02
[CH2-][SH+]COCC=N  3.39 ± 0.02

CC1(Br)NC=CC=C1F  0.00
CC1=NC=CCC1(F)Br  0.27 ± 0.03
CC1=NC=C[C@@H](Br)[C@H]1F  0.33 ± 0.03
C[C@]1(Br)N=CC=C[C@H]1F  0.46 ± 0.03
C[C@H]1C=CN=C(Br)[C@@H]1F  0.50 ± 0.03
C\C(Br)=N/C=C\C=C\F  1.12 ± 0.03
F[C@@H]1CC=CN2C[C@@]12Br  1.34 ± 0.03

CC1=NC[SiH2]OC1Cl  0.00
C/C(C=O)=N/C[SiH2]Cl  0.17 ± 0.02
C=[N+]([SiH2][O-])/C(C)=C/Cl  0.89 ± 0.02
C=N/C(C)=C(/Cl)O[SiH3]  1.22 ± 0.02
C/C(=N/C[SiH3])C(=O)Cl  1.40 ± 0.02